Calculated reactions (gas phase, no zero-point energy; relative to separate molecules; products apart, ions in contact; closed-shell steps only; machine-learned potential)

COS(=O)(=O)O[CH2:1]C#[N:2].[CH2:3]=[PH:4]>>COS(=O)(=O)O[CH:1]=C=[N:2][PH:4][CH3:3]
broken C1–H5; formed N2–P4, H5–C3
activation energy 26.8 ± 0.8 kcal/mol; energy change -8.7 ± 0.8 kcal/mol

C[O:2][S:1](=O)(=O)OCC#N.[CH2:3]=[PH:4]>>C[O:2][PH:4][CH2:3][S:1](=O)(=O)OCC#N
broken S1–O2; formed S1–C3, O2–P4
activation energy 47.9 ± 0.8 kcal/mol; energy change -32.5 ± 0.8 kcal/mol

COS(=O)(=O)[O:2][CH2:1]C#N.[CH2:3]=[PH:4]>>COS(=O)(=O)[O:2][PH:4][CH2:3][CH2:1]C#N
broken C1–O2; formed C1–C3, O2–P4
activation energy 53.0 ± 2.1 kcal/mol; energy change -50.0 ± 0.8 kcal/mol

C=[PH:3].C[O:2][S:1](=O)(=O)OCC#N>>C=[P:3][O:2]C.N#CCO[SH:1](=O)=O
broken S1–O2, P3–H4; formed S1–H4, O2–P3
activation energy 64.7 ± 0.9 kcal/mol; energy change -3.1 ± 0.8 kcal/mol

COS(=O)(=O)O[CH2:1]C#N.[CH2:2]=[PH:3]>>COS(=O)(=O)O[CH:1](C#N)[PH:3][CH3:2]
broken C1–H4; formed C1–P3, H4–C2
activation energy 67.8 ± 0.8 kcal/mol; energy change -29.1 ± 0.8 kcal/mol

C=[PH:3].CO[S:1](=O)(OCC#N)=[O:2]>>C=[P:3][S:1](=O)(OC)(OCC#N)[OH:2]
broken P3–H4; formed S1–P3, O2–H4
activation energy 70.2 ± 0.8 kcal/mol; energy change 32.4 ± 0.8 kcal/mol

COS(=O)(=O)O[CH2:1]C#[CH:2].[CH2:3]=[PH:4]>>COS(=O)(=O)O[CH:1]=C=[CH:2][PH:4][CH3:3]
broken C1–H5; formed C2–P4, H5–C3
activation energy 14.0 ± 0.8 kcal/mol; energy change -32.4 ± 0.8 kcal/mol

C=[PH:3].COS(=O)(=O)OC[C:1]#[CH:2]>>C=[P:3][C:1](COS(=O)(=O)OC)=[CH2:2]
broken P3–H4; formed C1–P3, C2–H4
activation energy 28.6 ± 0.8 kcal/mol; energy change -45.5 ± 0.8 kcal/mol

C#CCO[S:1](=O)(OC)=[O:2].C=[PH:3]>>C#CCO[S:1](=O)(OC)([OH:2])[P:3]=C
broken P3–H4; formed S1–P3, O2–H4
activation energy 71.7 ± 0.8 kcal/mol; energy change 32.9 ± 0.8 kcal/mol

CO[S:2](=O)([O:1]C)=[O:3].[PH3:4]>>CO[S:2](=O)[O:3][PH3:4][O:1]C
broken O1–S2; formed O1–P4, O3–P4
activation energy 65.0 ± 2.1 kcal/mol; energy change 1.9 ± 0.6 kcal/mol

CO[S:1](=O)(OC)=[O:2].[PH3:3]>>CO[S:1](=O)(OC)([OH:2])[PH2:3]
broken P3–H4; formed S1–P3, O2–H4
activation energy 68.3 ± 0.6 kcal/mol; energy change 48.9 ± 0.6 kcal/mol

COS(=O)(=O)[O:1][CH3:2].[PH3:3]>>COS(=O)(=O)[O:1][PH2:3].[CH4:2]
broken O1–C2, P3–H4; formed O1–P3, C2–H4
activation energy 73.3 ± 0.6 kcal/mol; energy change -17.1 ± 0.6 kcal/mol

CO[S:1](=O)(OC)=[O:2].[PH3:3]>>CO[SH:1](=O)(OC)[O:2][PH2:3]
broken P3–H4; formed S1–H4, O2–P3
activation energy 78.9 ± 0.6 kcal/mol; energy change 47.8 ± 0.6 kcal/mol

COS(=O)(=O)OC[S:1](C)(=O)=[O:2].[PH3:3]>>COS(=O)(=O)OC[S:1](C)(=O)([OH:2])[PH2:3]
broken P3–H4; formed S1–P3, O2–H4
activation energy 65.6 ± 0.8 kcal/mol; energy change 52.8 ± 0.9 kcal/mol

CO[S:1](=O)(OCS(C)(=O)=O)=[O:2].[PH3:3]>>CO[S:1](=O)(OCS(C)(=O)=O)([OH:2])[PH2:3]
broken P3–H4; formed S1–P3, O2–H4
activation energy 70.4 ± 0.8 kcal/mol; energy change 42.0 ± 0.9 kcal/mol

COS(=O)(=O)OC[S:1](C)(=O)=[O:2].[PH3:3]>>COS(=O)(=O)OC[S:1](C)=O.[O:2]=[PH3:3]
broken S1–O2; formed O2–P3
activation energy 77.0 ± 0.8 kcal/mol; energy change -2.8 ± 0.8 kcal/mol

CO[S:1](=O)(OCF)=[O:2].c1c[cH:3]ccn1>>CO[SH:1](=O)(OCF)[O:2][c:3]1ccncc1
broken C3–H4; formed S1–H4, O2–C3
activation energy 100.7 ± 1.0 kcal/mol; energy change 55.8 ± 1.0 kcal/mol

CO[S:1](=O)(OC)=[O:2].[SiH4:3]>>CO[SH:1](=O)(OC)[O:2][SiH3:3]
broken Si3–H4; formed S1–H4, O2–Si3
activation energy 47.3 ± 0.6 kcal/mol; energy change 23.2 ± 0.6 kcal/mol

CO[S:1](=O)(=O)[O:2]C.[SiH4:3]>>CO[SH:1](=O)=O.C[O:2][SiH3:3]
broken S1–O2, Si3–H4; formed S1–H4, O2–Si3
activation energy 57.3 ± 0.6 kcal/mol; energy change -16.6 ± 0.6 kcal/mol

COS(=O)(=O)[O:2][CH3:1].[SiH4:3]>>COS(=O)(=O)[O:2][SiH3:3].[CH4:1]
broken C1–O2, Si3–H4; formed C1–H4, O2–Si3
activation energy 68.6 ± 0.6 kcal/mol; energy change -43.3 ± 0.6 kcal/mol

CO[S:1](=O)(=[O:2])[O:3]C.[SiH4:4]>>CO[S:1](=O)[OH:2].C[O:3][SiH3:4]
broken S1–O3, Si4–H5; formed O2–H5, O3–Si4
activation energy 80.4 ± 0.6 kcal/mol; energy change -21.6 ± 0.6 kcal/mol

CO[S:1](=O)(OCOC(F)(F)F)=[O:2].C[N:4](C)[CH3:3]>>CO[S:1](=O)(OCOC(F)(F)F)([O:2][CH3:3])[N:4](C)C
broken C3–N4; formed S1–N4, O2–C3
activation energy 101.4 ± 1.1 kcal/mol; energy change 62.2 ± 1.1 kcal/mol

CN(C)C.C[O:2][S:1](=O)(=O)OCC(=O)[OH:3]>>CN(C)C.C[OH:2].O=C1CO[S:1](=O)(=O)[O:3]1
broken S1–O2, O3–H4; formed S1–O3, O2–H4
activation energy 29.4 ± 1.0 kcal/mol; energy change 21.0 ± 1.0 kcal/mol

CO[S:1](=O)(OC[C:3](=O)[OH:4])=[O:2].C[N:5](C)C>>CO[S:1](=O)(OC[C:3]([O-])=[O:2])=[O:4].C[NH+:5](C)C
broken S1–O2, C3–O4, O4–H6; formed S1–O4, O2–C3, H6–N5
activation energy 77.1 ± 1.0 kcal/mol; energy change -12.8 ± 1.0 kcal/mol

CO[S:1](=O)(OCB(O)O)=[O:2].CP(C)[CH3:3]>>CO[S:1](=O)(OCB(O)O)([OH:2])[CH2:3]P(C)C
broken C3–H4; formed S1–C3, O2–H4
activation energy 90.4 ± 1.0 kcal/mol; energy change 55.3 ± 1.0 kcal/mol

CP(C)[CH3:3].C[O:2][S:1](=O)(=O)OCN>>CP(C)[CH2:3][O:2]C.NCO[SH:1](=O)=O
broken S1–O2, C3–H4; formed S1–H4, O2–C3
activation energy 106.7 ± 2.2 kcal/mol; energy change 23.2 ± 0.8 kcal/mol

O=S(=O)(OCCl)O[CH3:1].O[CH:3]=[CH2:2]>>O=S(=O)(OCCl)O[CH2:1][CH:3](O)[CH3:2]
broken C1–H4; formed C1–C3, H4–C2
activation energy 69.0 ± 0.8 kcal/mol; energy change -25.8 ± 0.8 kcal/mol

CO[S:1](=O)(OCCl)=[O:2].OC=[CH2:3]>>CO[S:1](=O)(OCCl)([OH:2])/[CH:3]=C\O
broken C3–H4; formed S1–C3, O2–H4
activation energy 80.6 ± 0.8 kcal/mol; energy change 47.9 ± 0.8 kcal/mol

O=S(=O)(OCCl)O[CH3:1].O[CH:3]=[CH2:2]>>O=S(=O)(OCCl)O[CH2:1][CH2:2][CH2:3]O
broken C1–H4; formed C1–C2, H4–C3
activation energy 96.7 ± 0.8 kcal/mol; energy change -22.5 ± 0.8 kcal/mol

C=C[OH:3].CO[S:1](=O)(OC)=[O:2]>>C=C[O:3][S:1](=O)(OC)(OC)[OH:2]
broken O3–H4; formed S1–O3, O2–H4
activation energy 52.2 ± 0.7 kcal/mol; energy change 45.8 ± 0.7 kcal/mol

C=[CH:3]O.CO[S:1](=O)(OC)=[O:2]>>C=[C:3](O)[S:1](=O)(OC)(OC)[OH:2]
broken C3–H4; formed S1–C3, O2–H4
activation energy 84.1 ± 0.8 kcal/mol; energy change 59.0 ± 0.7 kcal/mol